Computed reactions and their energies (gas phase, electronic energies; products apart, ions in contact; from a machine-learned potential, ±0.02 eV)

From CC#CC(N)(O)Br
  Br.CC#CC(N)=O   reaction energy -0.24 eV
  CC#CC(=[NH2+])O.[Br-]   reaction energy -0.01 eV
  CC#CC(=O)Br.N   reaction energy +0.22 eV
  CC#CC(=N)Br.O   reaction energy +0.45 eV
  CC(O)=C=C(N)Br   reaction energy +0.03 eV